Calculated reactions, lowest barriers found (electronic energies, gas phase; relative to separate molecules; from a machine-learned potential, ±1 kcal/mol)

BO.O=C1C=C(C2CO2)C(=O)O1
1. O=C1C=C([C@@H]2CO2)[C@@H](OBO)O1; barrier 19 kcal/mol, ΔE -43 kcal/mol  (addition)
2. O=C1C[C@@](BO)([C@@H]2CO2)C(=O)O1; barrier 21 kcal/mol, ΔE -33 kcal/mol  (addition)
3. O=C1CC(C2CO2)=C(OBO)O1; barrier 62 kcal/mol, ΔE -41 kcal/mol  (addition)


FB(F)F.O=C1C=C(C(F)F)C(=O)O1
1. O=C1OC(F)(OB(F)F)C=C1C(F)F; barrier 25 kcal/mol, ΔE 5 kcal/mol
2. O=C1OC(=O)[C@@](F)(C(F)F)[C@@H]1B(F)F; barrier 50 kcal/mol, ΔE 24 kcal/mol
3. O=C1OC(OB(F)F)=CC1(F)C(F)F; barrier 76 kcal/mol, ΔE 20 kcal/mol